Computed reactions and their energies (electronic energies, gas phase; products apart; closed-shell steps only; ±0.03 eV)

Start: C=CC(C)(CCC)C(=C)OC

| product | reaction energy (eV) |
|---|---|
| C=C[C@]1(C)C[C@H](C)C[C@@H]1OC | -0.50 |

* * *

Start: CC1=C(C)C(=O)C(C)[BH2-][OH+]1

| product | reaction energy (eV) |
|---|---|
| CC1=C(C)C(=O)C(C)BO1.[H][H] | -0.75 |
| BO/C(C)=C(C)\C(O)=C\C | -0.39 |
| BCC.CC(=O)C(C)=C=O | +1.10 |
| C[C@H]1[OH+][BH2-][C@@H]2C[C@@]1(C)C2=O | +0.25 |
| BC(C)C(=O)C(C)=C=O.C | +0.95 |
| C=C1[OH+][BH2-]C(C)C(O)=C1C | +0.38 |

* * *

Start: C/N=C(/CO)P(O)OC

| product | reaction energy (eV) |
|---|---|
| CNC1(P(O)OC)CO1 | +0.55 |
| CN/C(=C/O)P(O)OC | +0.04 |
| C=N/C(CO)=P/O.CO | +1.76 |
| C=N/C(CO)=P/OC.O | +1.66 |
| C/N=C(/O)CP(O)OC | -0.77 |
| C/N=C\P(O)OC.C=O | +1.09 |

* * *

Start: N#C[C@H]1[C@@H]2CS[C@]12F

| product | reaction energy (eV) |
|---|---|
| C=CC(C#N)C(F)=S | -0.64 |
| N#CC1=C(F)C1CS | +1.09 |